Computed reactions and barriers (gas phase, electronic energies; reactants and products apart; machine-learned potential, ±0.4 kcal/mol)

C[N:2]=[CH2:1].C[NH:3]C>>C[NH:2][CH2:1][N:3](C)C
broken N3–H4; formed C1–N3, N2–H4
reaction energy -17.7 kcal/mol, barrier 39.8 kcal/mol

C=NC.C[NH:1][CH3:2]>>C=NC.C[N:1]=[CH2:2].[H:3][H:4]
broken N1–H3, C2–H4; formed H3–H4
reaction energy 30.2 kcal/mol, barrier 76.8 kcal/mol